Computed reactions, easiest found (gas phase, no zero-point energy; reactants and products apart; closed-shell steps only; from a machine-learned potential)

Reactions of C=CP(CS)C(O)[SiH3]
→ C/C=P/C(O)[SiH3].C=S: energy change +1.32 ± 0.02 eV, activation energy 1.66 ± 0.02 eV
→ C/C=P/CS.O=C[SiH3]: energy change +1.02 ± 0.02 eV, activation energy 1.68 ± 0.02 eV
→ C=C[PH]1(CS)OC1[SiH3]: energy change +1.16 ± 0.03 eV, activation energy 2.25 ± 0.02 eV
→ [SiH3]C1OCCP1CS: energy change -0.48 ± 0.02 eV, activation energy 2.99 ± 0.02 eV

* * *

Reactions of C[C@H](F)[C@H](S)CN
→ C=CC(S)CN.F: energy change +0.72 ± 0.02 eV, activation energy 2.55 ± 0.02 eV  (loss of hydrogen fluoride)
→ CC(F)[C-](S)C[NH3+]: energy change +2.29 ± 0.02 eV, activation energy 2.62 ± 0.02 eV  ([1,3] hydrogen shift)
→ C/C=C(\S)CN.F: energy change +0.50 ± 0.02 eV, activation energy 2.65 ± 0.02 eV  (loss of hydrogen fluoride)
→ C/C(F)=C/CN.S: energy change +0.88 ± 0.02 eV, activation energy 3.21 ± 0.02 eV  (loss of hydrogen sulfide)
→ CC(F)/C=C/N.S: energy change +0.70 ± 0.02 eV, activation energy 3.22 ± 0.02 eV  (loss of hydrogen sulfide)

* * *

Reactions of CO[Si]1(O)CC1.O=C1NCOS1
→ CO[Si]1(O)CCC(=O)SOCN1: energy change -2.91 ± 0.04 eV, activation energy 0.99 ± 0.04 eV
→ CO[Si]1(OC2(O)NCOS2)CC1: energy change +0.22 ± 0.04 eV, activation energy 1.41 ± 0.04 eV  (addition)
→ CO[Si]1(O)CC1.OC1=NCOS1: energy change +0.42 ± 0.04 eV, activation energy 1.44 ± 0.04 eV  (hydrogen shift, carried by another molecule)
→ CO[Si]1(OC(=O)NCOS)CC1: energy change -0.56 ± 0.04 eV, activation energy 1.93 ± 0.04 eV

* * *

Reactions of CC(=S)C/N=C1/CC1C
→ C=C(CC)/N=C/C(C)=S: energy change -1.06 ± 0.03 eV, activation energy 2.13 ± 0.09 eV

* * *

Reactions of C[C@H]1OCSC[C@H]1F
→ C[C@H]1OCS[C@H]1CF: energy change +0.04 ± 0.02 eV, activation energy 2.79 ± 0.02 eV
→ C=CC(F)CSCO: energy change +0.62 ± 0.03 eV, activation energy 3.07 ± 0.03 eV
→ C=C(F)C(C)OCS: energy change +0.80 ± 0.03 eV, activation energy 3.57 ± 0.09 eV
→ C/C=C(/F)CSCO: energy change +0.52 ± 0.03 eV, activation energy 3.79 ± 0.02 eV

* * *

Reactions of C=CCC(O)=S.O=C1CC2=C1S2
→ OC(=S)/C=C/CC1(O)CC2=C1S2: energy change -1.02 ± 0.04 eV, activation energy 1.08 ± 0.04 eV  (addition)

* * *

Reactions of C[C@]1(O)O[C@H]1Br.ClC1=C=NCN1
→ C[C@]1(O)O[C@]1(Br)[C@]1(Cl)C=NCN1: energy change -3.35 ± 0.04 eV, activation energy 0.57 ± 0.04 eV  (addition)

* * *

Reactions of NOCC1=C(N)C(N)N1
→ N=C(CON)/C(N)=C/N: energy change -1.05 ± 0.03 eV, activation energy 0.87 ± 0.03 eV  (ring opening)
→ N=C(CON)/C(N)=C\N: energy change -0.91 ± 0.03 eV, activation energy 1.37 ± 0.03 eV  (ring opening)
→ N=C/C(N)=C(\N)CON: energy change -0.91 ± 0.03 eV, activation energy 2.27 ± 0.03 eV
→ NO/C=C1\[NH2+]C(N)[C-]1N: energy change +1.89 ± 0.03 eV, activation energy 3.42 ± 0.03 eV  ([1,3] hydrogen shift)